Lowest calculated barriers found (electronic energies, gas phase; products apart; closed-shell steps only; ±0.6 kcal/mol)

product, barrier, reaction energy (kcal/mol)

Reactions of C=C(C=O)C(O)NC
C=[NH+]C(O)/C(C)=C/[O-]	41	38
C=C(C=O)C=O.CN	43	16
C=C(C=O)/C=N/C.O	56	10
C=C(C=O)/C=N\C.O	57	15
C=CC=O.CNC=O	60	1
C=C1[C@@H](NC)O[C@H]1O	61	15

Reactions of CC(=O)CC(C)[C+](C)C
C=C(O)CC(C)[C+](C)C	71	8

Reactions of CC#C/C=C(/[O-])C#N
CC1=C=CC([O-])=C=N1	42	36
CC(=C=C[C-]=O)C#N	48	24
C=C=C1C=C([O-])C1=N	52	24
C[C-]=C=C=C(O)C#N	57	33

Reactions of COCOC1(C)CO1
C=C(CO)OCOC	54	-8
CC1(CO)COCO1	63	-27
C=O.C=O.CC(C)=O	69	2
C=C1CO1.COCO	75	29